Loss of isocyanic acid: 8 computed examples (electronic energies, gas phase; closed-shell steps only)

(barrier; kcal/mol)
CN[C@@H]1[C@H](C)[C@@]12NO2>>C/C=C\NC.N=C=O  21.9 ± 2.1
CC1CC1=C=NC(=N)O>>C[C@@H]1C[C@@H]1C#N.N=C=O  26.0 ± 0.6
C=C(C)C(=C)OC#N>>C#CC(=C)C.N=C=O  44.2 ± 0.6
CC1CC1=C=NC(=N)O>>CC1CC1=C=N.N=C=O  44.9 ± 0.7
CC(=O)N1[C@@H](C)[C@@]1(O)N=C=O>>CC(=O)N1C(=O)C1C.N=C=O  46.6 ± 0.8
N#COC1=CCOC1O>>N=C=O.OC1C#CCO1  78.9 ± 0.6
CC(OO)C(N)=O>>CCOO.N=C=O  90.9 ± 0.5
C=C1CCCC(C(N)=O)C1=S>>C=C1CCCCC1=S.N=C=O  92.0 ± 0.8